Computed barriers and reaction energies (electronic energies, gas phase; reactants and products apart; closed-shell steps only; machine-learned potential, ±0.7 kcal/mol)

reactant: CONCO/[CH:3]=C(\C=[CH2:1])[SH:2]
product: CONCO[CH:3]1/C(=C/[CH3:1])[S:2]1
bonds: broken S2-H4; formed C1-H4, S2-C3
reaction energy: 7.2 kcal/mol
barrier: 42.1 kcal/mol

reactant: CON[CH2:3][O:2]/C=C(/S)C=[CH2:1]
product: CON[CH2:3][CH2:1]/C=C(/S)C=[O:2]
bonds: broken O2-C3; formed C1-C3
reaction energy: -14.8 kcal/mol
barrier: 44.3 kcal/mol

reactant: C=C/C([SH:1])=[CH:2]\OCNOC
product: C=CC(=[S:1])[CH2:2]OCNOC
bonds: broken S1-H3; formed C2-H3
reaction energy: 3.9 kcal/mol
barrier: 58.8 kcal/mol

reactant: C=C/C(S)=C\O[CH2:1][NH:2][O:3]C
product: C=C/C(S)=C\O[CH:1]=[NH:2].C[OH:3]
bonds: broken C1-H4, N2-O3; formed O3-H4
reaction energy: -26.2 kcal/mol
barrier: 65.7 kcal/mol

---

reactant: CC(=[O:1])[C@@:2]1(C)[C@@H](Br)[C@@H:3]1C
product: CC1=[C:2](C)[C@@H](Br)[C@H:3](C)[O:1]1
bonds: broken C2-C3; formed O1-C3
reaction energy: -14.3 kcal/mol
barrier: 45.5 kcal/mol

---

reactant: O=C1C=CC(=O)[CH:1]=C1C#[CH:2].c1c[cH:3][cH:4]o1
product: O=C1C=CC(=O)[C@@H:1]2C1=C=[CH:2][C@H:4]1OC=C[C@@H:3]21
bonds: formed C1-C3, C2-C4
reaction energy: -1.5 kcal/mol
barrier: 28.2 kcal/mol

reactant: O=C1C=CC(=O)[CH:1]=C1C#[CH:2].c1c[cH:3][cH:4]o1
product: O=C1C=CC(=O)[C@H:1]2C1=C=[CH:2][C@@H:3]1C=CO[C@H:4]21
bonds: formed C1-C4, C2-C3
reaction energy: 0.0 kcal/mol
barrier: 32.0 kcal/mol

reactant: O=C1C=CC(=O)[CH:1]=C1C#[CH:2].c1c[cH:3]co1
product: O=C1C=CC(=O)[CH:1]([c:3]2ccoc2)C1=C=[CH2:2]
bonds: broken C3-H4; formed C1-C3, C2-H4
reaction energy: -21.8 kcal/mol
barrier: 50.0 kcal/mol

---

reactant: F[C:1]1=NOC[BH-:2]1[C:3]12C=[O+:6][O:5][CH:4]1C2
product: F[C:1]1=NOC[BH:2][C:3]1(C=[O:6])C[CH:4]=[O:5]
bonds: broken C1-B2, C3-C4, O5-O6; formed C1-C3
reaction energy: -88.5 kcal/mol
barrier: 1.4 kcal/mol

reactant: FC1=NO[CH2:1][BH-:2]1[C:3]12C=[O+:6][O:5][CH:4]1C2
product: FC1=NO[CH2:1][C:3](C=[O:6])(C[CH:4]=[O:5])[BH:2]1
bonds: broken C1-B2, C3-C4, O5-O6; formed C1-C3
reaction energy: -92.0 kcal/mol
barrier: 5.8 kcal/mol